Computed barriers and reaction energies (gas phase, electronic energies; products apart; closed-shell steps only)

F[C@:1]12OCC[C@H:2]1[O:3]2 → F[CH:1]1OCC[C:2]1=[O:3] (rearrangement): broken C1–O3, C2–H4; formed C1–H4; barrier 183 ± 2 kJ/mol; reaction energy -82 ± 2 kJ/mol

F[C@:1]12[O:2]CC[C@H:3]1[O:4]2 → F[C:1]([CH:3]1CC[O:2]1)=[O:4] (rearrangement): broken C1–O2, C3–O4; formed O2–C3; barrier 221 ± 2 kJ/mol; reaction energy -34 ± 2 kJ/mol

F[C@]12OC[CH2:1][C@H:2]1[O:3]2 → FC1([OH:3])OC[CH:1]=[CH:2]1 (rearrangement): broken C1–H4, C2–O3; formed O3–H4; barrier 242 ± 2 kJ/mol; reaction energy -89 ± 2 kJ/mol

F[C@@:1]12OCC[C@@H:2]1[O:3]2 → F[C:1]1=[C:2]([OH:3])CCO1 (rearrangement): broken C1–O3, C2–H4; formed O3–H4; barrier 264 ± 2 kJ/mol; reaction energy -3 ± 2 kJ/mol

CC(C)C/C(=[CH:1]\C)[SH:2] → CC(C)CC([CH2:1]C)=[S:2] ([1,3] hydrogen shift): broken S2–H3; formed C1–H3; barrier 231 ± 2 kJ/mol; reaction energy -15 ± 2 kJ/mol

CC(C)C/[C:2](=[CH:1]\C)[SH:3] → CC(C)C[C@H:2]1[C@@H:1](C)[S:3]1 (rearrangement): broken S3–H4; formed C1–S3, C2–H4; barrier 243 ± 9 kJ/mol; reaction energy -11 ± 2 kJ/mol

C/[CH:1]=C(/S)[CH2:2][CH:3](C)[CH3:4] → C[CH2:1]C(S)=[CH2:2].C[CH:3]=[CH2:4] (loss of propene): broken C2–C3, C4–H5; formed C1–H5; barrier 251 ± 2 kJ/mol; reaction energy 106 ± 2 kJ/mol

C/C=[C:1](/[SH:2])[CH2:3]C(C)C → CC(C)[CH3:3].CC=[C:1]=[S:2] (fragmentation): broken C1–C3, S2–H4; formed C3–H4; barrier 352 ± 2 kJ/mol; reaction energy 101 ± 2 kJ/mol

CC(C/[C:2](S)=[CH:1]\C)[CH3:3] → C[C@@H]1C[C@H:2](S)[C@H:1](C)[CH2:3]1 (rearrangement): broken C3–H4; formed C1–C3, C2–H4; barrier 440 ± 2 kJ/mol; reaction energy -53 ± 2 kJ/mol

CCO[C@H:1]1[C@H](C)[CH2:3][CH2:2]1 → CCO[C:1](C(C)[CH3:3])=[CH2:2] (rearrangement): broken C1–H4, C2–C3; formed C3–H4; barrier 359 ± 8 kJ/mol; reaction energy -35 ± 1 kJ/mol

O[C@@H](CBr)[C@H:2]([BH2:1])[CH2:3]Cl → OC(CBr)[CH2:2][BH:1][CH2:3]Cl (rearrangement): broken B1–H4, C2–C3; formed B1–C3, C2–H4; barrier 196 ± 2 kJ/mol; reaction energy -50 ± 2 kJ/mol

B[C@@H:1]([C@@H](O)CBr)[CH2:2][Cl:3] → B[C:1](C(O)CBr)=[CH2:2].[ClH:3] (loss of hydrogen chloride): broken C1–H4, C2–Cl3; formed Cl3–H4; barrier 213 ± 2 kJ/mol; reaction energy 59 ± 2 kJ/mol

N=C(CC[OH:1])[C:2](=O)[F:3] → N=C1CC[O:1][C:2]1=O.[FH:3] (loss of hydrogen fluoride): broken O1–H4, C2–F3; formed O1–C2, F3–H4; barrier 170 ± 2 kJ/mol; reaction energy -6 ± 2 kJ/mol

O=C(F)C(=[NH:1])[CH2:2][CH2:3][OH:4] → O=C(F)C([NH2:1])=[CH2:2].[CH2:3]=[O:4] (loss of formaldehyde): broken C2–C3, O4–H5; formed N1–H5; barrier 191 ± 2 kJ/mol; reaction energy 73 ± 2 kJ/mol

O=[C:3]([C:2](CCO)=[NH:1])[F:4] → OCC[C:2]#[N:1].[FH:4].[O+]#[C-:3] (fragmentation): broken N1–H5, C2–C3, C3–F4; formed F4–H5; barrier 222 ± 2 kJ/mol; reaction energy 42 ± 2 kJ/mol

O=C(F)[C:2](CC[OH:3])=[NH:1] → O=C(F)[C:2]1([NH2:1])CC[O:3]1 (rearrangement): broken O3–H4; formed N1–H4, C2–O3; barrier 274 ± 2 kJ/mol; reaction energy 29 ± 2 kJ/mol

N=C(C(=O)F)[CH2:1][CH2:2][OH:3] → N=C(C(=O)F)[CH:1]=[CH2:2].[OH2:3] (loss of water): broken C1–H4, C2–O3; formed O3–H4; barrier 275 ± 2 kJ/mol; reaction energy 50 ± 2 kJ/mol

N=C(C(=O)F)[CH2:1][CH2:2][OH:3] → N=C(C(=O)F)[CH3:1].[CH2:2]=[O:3] (loss of formaldehyde): broken C1–C2, O3–H4; formed C1–H4; barrier 407 ± 2 kJ/mol; reaction energy 75 ± 2 kJ/mol

CC/C(=C/C[CH:1]([CH3:2])[NH2:3])NC[SiH3] → CC/C(=C/C[CH:1]=[CH2:2])NC[SiH3].[NH3:3] (loss of ammonia): broken C1–N3, C2–H4; formed N3–H4; barrier 313 ± 3 kJ/mol; reaction energy 77 ± 3 kJ/mol